Isomers by computed energy, kcal/mol (gas phase, electronic energies; best shapes found; ±0.6 kcal/mol)

| isomer | energy |
|---|---|
| C[C@@H]1C[Si@H](C)[C@H](O)[C@]1(C)F | 0 |
| C[SiH2][C@@H]1OC[C@H](C)[C@@]1(C)F | 12 |
| C=C(C)[C@@](C)(F)[C@@H](O)[SiH2]C | 21 |
| C[SiH2][C@@H]1OC(C)(C)[C@@]1(C)F | 23 |

---

| isomer | energy |
|---|---|
| CSC(=O)C(C)S | 0 |
| CSC(O)C(C)=S | 16 |
| CS/C(O)=C(/C)S | 18 |

---

| isomer | energy |
|---|---|
| CONCC(C)=O | 0 |
| C=C(CNO)OC | 12 |
| COC1(C)CNO1 | 15 |

---

| isomer | energy |
|---|---|
| NC(/C=C/F)CC(=O)F | 0 |
| N[C@@H]1[C@@H](CF)[C@H]1C(=O)F | 3 |
| N[C@H]1OC(F)=C[C@@H]1CF | 8 |
| N[C@@H](F)[C@H](C=C=O)CF | 9 |
| N[C@H]1/C(=C(\O)F)[C@@H]1CF | 41 |
| [NH3+][C@@H]1[C-](CF)[C@H]1C(=O)F | 69 |

---

| isomer | energy |
|---|---|
| NCC#CCCO | 0 |
| OCC/C=C1\CN1 | 8 |
| OCC[C@@H]1[C@@H]2CN12 | 17 |

---

| isomer | energy |
|---|---|
| CCC(O)C(=O)/C(C)=C(\C)N | 0 |
| CCC(O)/C(=C\C(C)=N)OC | 19 |
| CCC(O)C(=C=C(C)N)OC | 38 |